Calculated relative energies of isomers, kcal/mol (gas phase, electronic energies; best shapes found)

isomer,energy
C[C@H]1C(=S)[C@H]2C[C@]1(C)C2,0.0
C=CC(=S)/C=C(/C)CC,8.4 ± 0.7
CCC1(C)CC=C1C=S,15.9 ± 0.7
CC[C@@]1(C)C[C@H]2C(=S)[C@H]21,29.8 ± 0.7

isomer,energy
C#C/C(=C\CC)C(=O)SCC,0.0
C#C/C(=C/CC)C(=O)SCC,2.9 ± 0.8
C#CC1=C(SCC)OC1CC,29.4 ± 0.8
C=C=C=C(O/C=C/C)SCC,38.0 ± 0.8

isomer,energy
CC(S)(C=O)OC=N,0.0
CC1(S)CON=CO1,27.8 ± 0.6
CC(=O)CO/N=C\S,28.4 ± 0.6
CC(=S)CO/N=C\O,32.6 ± 0.6
CC(=S)CONC=O,33.0 ± 0.6
C=C(S)CO/N=C\O,36.7 ± 0.6
C=C(S)CONC=O,38.8 ± 0.6

isomer,energy
C#CC1(C)COCC1=C,0.0
C=C1C=C(COC)C1=C,10.4 ± 0.4
C#CC(=C)C(=C)COC,14.9 ± 0.4

isomer,energy
C=C/C(N)=N\CF,0.0
C/N=C(N)\C=C\F,2.8 ± 0.5
C/N=C(N)\C=C/F,3.3 ± 0.5
NC1=NCC1CF,4.2 ± 0.5
C=CC(N)(F)N=C,5.6 ± 0.5
C=N/C(N)=C\CF,8.3 ± 0.5

isomer,energy
C=C1NC(=N)C(=O)C1Cl,0.0
N=C1CC(=N)C(Cl)C1=O,9.2 ± 0.6
C=C(N)C(Cl)C(=O)C#N,13.0 ± 0.6
C=C(N)/C(Cl)=C(/O)C#N,13.8 ± 0.6
C=C(N)/C(Cl)=C(\O)C#N,14.3 ± 0.6
N#CC(=O)[C@@]1(Cl)C[C@H]1N,22.4 ± 0.6

isomer,energy
C[C@@H]1[C@H](F)N1C(=N)C=N,0.0
C[C@H]1N=C=N[C@H](N)[C@H]1F,4.5 ± 0.6
C[C@H](F)/C=N/C1=N[C@@H]1N,13.6 ± 0.6
C=C[C@H](F)/N=C1\N[C@@H]1N,18.1 ± 0.6
C[C@@H]1[C@H](F)N1C1=N[C@@H]1N,26.4 ± 0.6
C[C@@H]1[C@H](F)N1[C]/N=C/N,34.1 ± 0.6

isomer,energy
CC1(SS)CCNC1,0.0
C=NCCC(C)SS,13.5 ± 0.6
CC(=S)CCNCS,17.4 ± 0.6
CNCCC(C)=S=S,19.1 ± 0.6

isomer,energy
CN(C)C(=S)NCC=N,0.0
CN(C)C(=S)N/C=C\N,2.9 ± 0.8
CN(C)C1=[NH+]C([S-])CN1,12.5 ± 0.8
CN(C)[C@@]12NC[C@@H](N1)S2,27.1 ± 0.8

isomer,energy
C=NOC(CC)C(=S)Br,0.0
C=NO[C@@]1(CC)S[C@H]1Br,2.8 ± 0.6
C=NO/C(CC)=C(/S)Br,5.2 ± 0.6